Easiest reactions found, calculated (gas phase, no zero-point energy; reactants and products apart; closed-shell steps only)

reactant: N#CN=C=C=CN=N
product: N#C[N-]C#CC1N=[NH+]1
barrier: 46.5 ± 0.6 kcal/mol
reaction energy: 41.5 ± 2.1 kcal/mol

reactant: N#CN=C=C=CN=N
product: N#CN=C=C=C=NN
barrier: 60.4 ± 0.6 kcal/mol
reaction energy: -5.3 ± 0.6 kcal/mol


reactant: C=C/C(N)=C(/C)C(O)=S
product: C=C/C(N)=C(/C)C(=O)S
barrier: 26.1 ± 0.7 kcal/mol
reaction energy: -1.6 ± 0.6 kcal/mol

reactant: C=C/C(N)=C(/C)C(O)=S
product: C=C=C(N)/C(C)=C(/O)S
barrier: 40.6 ± 0.6 kcal/mol
reaction energy: 34.2 ± 0.6 kcal/mol

reactant: C=C/C(N)=C(/C)C(O)=S
product: CC1=C(N)C(C)SC1=O
barrier: 59.8 ± 0.7 kcal/mol
reaction energy: -28.5 ± 0.6 kcal/mol

reactant: C=C/C(N)=C(/C)C(O)=S
product: C=C1SC(O)=C(C)C1N
barrier: 64.9 ± 0.7 kcal/mol
reaction energy: 4.9 ± 0.7 kcal/mol

reactant: C=C/C(N)=C(/C)C(O)=S
product: CC1=C(N)CCSC1=O
barrier: 66.0 ± 0.6 kcal/mol
reaction energy: -23.2 ± 0.6 kcal/mol


reactant: CB(C)C(F)NN
product: C[B-](C)(F)/C=[NH+]/N
barrier: 2.4 ± 0.5 kcal/mol
reaction energy: -23.0 ± 0.5 kcal/mol


reactant: CC(CN=N)N1CO1
product: CC1CN=NN1CO
barrier: 45.6 ± 2.1 kcal/mol
reaction energy: -56.1 ± 0.6 kcal/mol

reactant: CC(CN=N)N1CO1
product: C/C(CN=N)=N\CO
barrier: 51.2 ± 2.1 kcal/mol
reaction energy: -44.3 ± 0.6 kcal/mol

reactant: CC(CN=N)N1CO1
product: C/C(CN=N)=N/CO
barrier: 51.4 ± 2.1 kcal/mol
reaction energy: -43.3 ± 0.6 kcal/mol

reactant: CC(CN=N)N1CO1
product: C/N=C\CN=N.C=O
barrier: 59.6 ± 0.6 kcal/mol
reaction energy: -16.1 ± 0.6 kcal/mol


reactant: CP(N)CC1(O)CON1
product: C=O.CP(N)CC(=N)O
barrier: 44.9 ± 2.1 kcal/mol
reaction energy: -36.4 ± 0.6 kcal/mol

reactant: CP(N)CC1(O)CON1
product: C=C(O)CON.CP=N
barrier: 53.9 ± 0.6 kcal/mol
reaction energy: 32.4 ± 0.6 kcal/mol

reactant: CP(N)CC1(O)CON1
product: CP(N)CC1=CON1.O
barrier: 72.2 ± 0.6 kcal/mol
reaction energy: 21.3 ± 0.6 kcal/mol

reactant: CP(N)CC1(O)CON1
product: CP(C)N.O=C1CON1
barrier: 86.6 ± 0.6 kcal/mol
reaction energy: 8.6 ± 0.6 kcal/mol


reactant: N/N=C\CC(=O)O
product: OC1(O)CC=NN1
barrier: 41.1 ± 0.5 kcal/mol
reaction energy: 6.3 ± 0.5 kcal/mol

reactant: N/N=C\CC(=O)O
product: O.O=C1CC=NN1
barrier: 45.8 ± 0.5 kcal/mol
reaction energy: 2.5 ± 0.5 kcal/mol

reactant: N/N=C\CC(=O)O
product: N=NC1CC1(O)O
barrier: 46.2 ± 0.5 kcal/mol
reaction energy: 42.0 ± 0.5 kcal/mol

reactant: N/N=C\CC(=O)O
product: C=CNN.O=C=O
barrier: 50.6 ± 0.5 kcal/mol
reaction energy: 3.9 ± 0.5 kcal/mol

reactant: N/N=C\CC(=O)O
product: C=CN=N.O=CO
barrier: 67.7 ± 0.5 kcal/mol
reaction energy: 33.1 ± 0.5 kcal/mol

reactant: N/N=C\CC(=O)O
product: C/C=N\N.O=C=O
barrier: 76.5 ± 0.5 kcal/mol
reaction energy: -5.0 ± 0.5 kcal/mol


reactant: C=C1C=NC1C.FCC#CN=S
product: CC1N=CC12C/S2=N\C#CCF
barrier: 7.5 ± 2.2 kcal/mol
reaction energy: -13.8 ± 2.2 kcal/mol


reactant: CCOC1=NCCC(=O)C1=S
product: C=C.O=C1CCNC(=O)C1=S
barrier: 48.1 ± 0.8 kcal/mol
reaction energy: 10.9 ± 0.8 kcal/mol

reactant: CCOC1=NCCC(=O)C1=S
product: CCOC1=C(S)C(=O)CC=N1
barrier: 52.5 ± 0.8 kcal/mol
reaction energy: -7.8 ± 0.8 kcal/mol

reactant: CCOC1=NCCC(=O)C1=S
product: CCOC1=NC[C@H]2S[C@@H]1C2=O
barrier: 68.0 ± 2.1 kcal/mol
reaction energy: -1.6 ± 0.8 kcal/mol

reactant: CCOC1=NCCC(=O)C1=S
product: C=C/N=C(/OCC)C(=S)C=O
barrier: 70.7 ± 0.8 kcal/mol
reaction energy: 23.3 ± 0.8 kcal/mol

reactant: CCOC1=NCCC(=O)C1=S
product: C=C=O.C=NC(=C=S)OCC
barrier: 83.5 ± 0.8 kcal/mol
reaction energy: 61.1 ± 0.8 kcal/mol


reactant: CC#COC(C)C(Cl)=C=S
product: C/C=C(\Cl)C(=S)C(C)=C=O
barrier: 17.8 ± 0.7 kcal/mol
reaction energy: -53.8 ± 0.7 kcal/mol

reactant: CC#COC(C)C(Cl)=C=S
product: C=CC(Cl)=C=S.CC=C=O
barrier: 36.7 ± 0.7 kcal/mol
reaction energy: -13.3 ± 0.7 kcal/mol


reactant: CC1(C)C=C(Cl)SN1
product: CC1(C)CC(Cl)=S=N1
barrier: 57.8 ± 0.6 kcal/mol
reaction energy: 19.6 ± 0.6 kcal/mol

reactant: CC1(C)C=C(Cl)SN1
product: CC1(C)NC1C(=S)Cl
barrier: 59.8 ± 2.1 kcal/mol
reaction energy: 9.3 ± 0.6 kcal/mol

reactant: CC1(C)C=C(Cl)SN1
product: C=C(Cl)SN=C(C)C
barrier: 75.5 ± 0.6 kcal/mol
reaction energy: 7.6 ± 0.6 kcal/mol

reactant: CC1(C)C=C(Cl)SN1
product: CC1(C)C=C(SCl)N1
barrier: 84.7 ± 0.6 kcal/mol
reaction energy: 19.7 ± 0.6 kcal/mol


reactant: C=C(CC)C1SC1(C)C
product: C=C(C)S/C=C(\C)CC
barrier: 50.3 ± 0.7 kcal/mol
reaction energy: 5.1 ± 0.6 kcal/mol

reactant: C=C(CC)C1SC1(C)C
product: C=C(CC)C(S)=C(C)C
barrier: 55.9 ± 2.1 kcal/mol
reaction energy: 2.8 ± 0.6 kcal/mol

reactant: C=C(CC)C1SC1(C)C
product: C=C(C)S/C=C(/C)CC
barrier: 62.2 ± 0.6 kcal/mol
reaction energy: 5.0 ± 0.6 kcal/mol

reactant: C=C(CC)C1SC1(C)C
product: C=C(CC)[C@H]1SC[C@@H]1C
barrier: 84.3 ± 0.6 kcal/mol
reaction energy: 4.3 ± 0.6 kcal/mol

reactant: C=C(CC)C1SC1(C)C
product: CCC(=CC(C)=S)CC
barrier: 99.0 ± 0.7 kcal/mol
reaction energy: 1.4 ± 0.6 kcal/mol


reactant: CC1=CCC1(S)Cl
product: C=C/C(C)=C(\S)Cl
barrier: 36.1 ± 0.5 kcal/mol
reaction energy: -4.9 ± 0.5 kcal/mol

reactant: CC1=CCC1(S)Cl
product: CC1=CCC1=S.Cl
barrier: 37.5 ± 0.5 kcal/mol
reaction energy: 10.0 ± 0.5 kcal/mol

reactant: CC1=CCC1(S)Cl
product: CC1=C(S)CC1Cl
barrier: 41.0 ± 0.5 kcal/mol
reaction energy: -4.6 ± 0.5 kcal/mol

reactant: CC1=CCC1(S)Cl
product: C[C@]12CC[C@@]1(Cl)S2
barrier: 57.5 ± 0.5 kcal/mol
reaction energy: -2.8 ± 0.5 kcal/mol

reactant: CC1=CCC1(S)Cl
product: C/C=C(/C)C(=S)Cl
barrier: 66.8 ± 0.5 kcal/mol
reaction energy: -9.8 ± 0.5 kcal/mol

reactant: CC1=CCC1(S)Cl
product: CC1=CC=C1Cl.S
barrier: 73.8 ± 2.1 kcal/mol
reaction energy: 55.9 ± 0.5 kcal/mol